Computed reactions, easiest found (gas phase, electronic energies; relative to the pair in contact; products in contact; ±0.5 kcal/mol)

C=[NH2+].OCCC1=CC1

| product | barrier (kcal/mol) | reaction energy (kcal/mol) | kind |
|---|---|---|---|
| [NH3+]CC1C/C1=C/CO | 18 | -39 | addition |
| C=[NH+][C@@H]1C[C@H]1CCO | 49 | -37 | addition |

C=[NH2+].OC1=CC1

| product | barrier (kcal/mol) | reaction energy (kcal/mol) | kind |
|---|---|---|---|
| C[NH2+]C1C=C1O | 5 | -32 | addition |
| OC1=CCC[NH2+]1 | 18 | -74 |  |

C[O-].FC(F)(F)OC1=CC1

| product | barrier (kcal/mol) | reaction energy (kcal/mol) | kind |
|---|---|---|---|
| COC1=CC1.[O-]C(F)(F)F | 1 | -60 | substitution at carbon |
| C#CCOC.[O-]C(F)(F)F | 11 | -75 |  |

C1=CC1.C[O-]

| product | barrier (kcal/mol) | reaction energy (kcal/mol) | kind |
|---|---|---|---|
| CO.[C-]1=CC1 | 1 | -2 | hydrogen transfer between molecules |
| COC1[CH-]C1 | 9 | -6 | addition |
| [CH-]=CCOC | 29 | -16 |  |